[1,5] shift of a group, calculated (electronic energies, gas phase; closed-shell steps only; machine-learned potential)

barrier, reaction energy in kJ/mol
- C[C@@H]1CC=C2C=C[C@@H]1O2 → C[C@@H]1C[C@@H]1c1ccco1: 169 ± 8, -146 ± 2
- CS(=O)(=O)n1ccnn1 → CS(=O)(=O)n1nccn1: 172 ± 3, -4 ± 3
- C=C(C)n1ccnn1 → C=C(C)n1nccn1: 235 ± 2, -21 ± 2
- FC(F)(F)On1ccnn1 → FC(F)(F)OC1C=NN=N1: 246 ± 3, -52 ± 3
- CC(C)n1ccnn1 → CC(C)n1nccn1: 251 ± 2, -21 ± 2
- c1coc(-n2ccnn2)c1 → c1coc(-n2nccn2)c1: 261 ± 3, -10 ± 3
- CCn1ccnn1 → CCC1C=NN=N1: 274 ± 2, 89 ± 2
- C/C(=N\C=N)[C@@H]1CCO[C@@H]1F → CC1=C\C(F)OCCN/C=N\1: 365 ± 3, 84 ± 3